[R]C(C=C)OC=CCC#N ([3,3] sigmatropic shift): calculated barriers against R (gas phase, no zero-point energy; lowest routes found; from a machine-learned potential, ±0.8 kcal/mol)

R = tert-butyl: C=CC(O/C=C/CC#N)C(C)(C)C → CC(C)(C)/C=C/CC(C=O)CC#N

| R | barrier (kcal/mol) | reaction energy (kcal/mol) |
|---|---|---|
| aminomethyl | 27.6 | -17.8 |
| hydroxymethyl | 38.9 | -15.4 |
| carboxy | 31.8 | -21.2 |
| tert-butyl | 34.0 | -15.9 |
| H | 30.6 | -19.1 |